Calculated reactions (gas phase, no zero-point energy; relative to separate molecules; machine-learned potential, ±3 kJ/mol)

product, barrier (kJ/mol)

Reactions of C=CC(=C)OC.N#CCCl
COC1=CCN=C(CCl)C1	109  ([4+2] cycloaddition)
CO/C(C)=C/CC(Cl)C#N	179  (addition)
C=C(CCN=C=CCl)OC	193  (addition)
C=C[C@@](C)(OC)[C@@H](Cl)C#N	221  (addition)

---

Reactions of C=CC(=C)OC.N#CCN
COC1=CCC(CN)=NC1	148  ([4+2] cycloaddition)
C=CC(C)(N=C=CN)OC	181  (addition)
C=C(CCN=C=CN)OC	194  (addition)
C/C=C(\CNCC#N)OC	204  (addition)

---

Reactions of C=CC(=C)OC.N#Cc1ccccc1
COC1=CC[C@@H]2C=CC(C#N)=C[C@@H]2C1	161  ([4+2] cycloaddition)
C=C(OC)[C@@H]1C[C@@H]2C=CC=CC2=C=N1	226  ([4+2] cycloaddition)